Isomers by computed energy, kcal/mol (electronic energies, gas phase; best shapes found; ±0.6 kcal/mol)

C=CNCC(=O)OC=C < C=C1O[C@H](C)[C@@H](C=N)O1 < C=COC(=C)OCC=N
0.0, 0.9, 27.0

CCN1CNC(=O)C1=O < CCN1CN=C(O)C1=O < CCN(C=O)CN=C=O < CC/N=C/NC(=O)C=O < CCN(C=N)C(=O)C=O < CC[NH+]1CN=C([O-])C1=O
0.0, 5.3, 10.1, 25.9, 27.6, 47.9